Lowest calculated barriers found (electronic energies, gas phase; products apart; closed-shell steps only; from a machine-learned potential, ±0.7 kcal/mol)

**C=NN([SiH2]C)SC1CO1**

| product | reaction energy (kcal/mol) | barrier (kcal/mol) |
|---|---|---|
| C[SiH2]/N=N/COCC=S | 0 | 62 |
| C=NN1S[C@@H](C)O[Si@H]1C | -63 | 64 |

**C=C(N)C#CN(OC)SC**

| product | reaction energy (kcal/mol) | barrier (kcal/mol) |
|---|---|---|
| C=C(N)C=C=NSC.C=O | -40 | 22 |
| [CH-]=C([NH3+])C#CN(OC)SC | 68 | 75 |